[4+2] cycloaddition, calculated barrier and reaction energy (gas phase, no zero-point energy; relative to the pair in contact; closed-shell steps only; from a machine-learned potential, ±0.03 eV)

barrier, reaction energy in eV
CC#[O+].N#C/C=C\c1ccncc1 | CC1=[O+][C@@H](C#N)C=C2C=CN=C[C@@H]21 | 1.36 | 1.05
CC#[O+].N#C/C=C\CCO | CC1=[O+]C(CCO)C=C=N1 | 1.72 | 1.47
C=C/C=C/C#N.C=[NH2+] | C=CC1C=C=NC[NH2+]1 | 1.81 | 1.72
C=CC#N.CC#[O+] | CC1=[O+]CC=C=N1 | 1.82 | 1.75
CC#[O+].N#C/C=C\CF | CC1=[O+]C(CF)C=C=N1 | 1.88 | 1.79
C#CC/C=C/C#N.C=C[O-] | C#CC[C@@H]1C=C=NC[C@@H]1[O-] | 2.36 | 1.80
C/C=C/C#N.C=C[O-] | C[C@@H]1C=C=NC[C@@H]1[O-] | 2.38 | 1.94
N#C/C=C/C(F)F.O=[N+]=O | O=[N+]1N=C=CC(C(F)F)O1 | 2.48 | 2.34
N#C/C=C/C(=O)O.O=[N+]=O | O=C(O)C1C=C=N[N+](=O)O1 | 2.54 | 2.33
N#C/C=C/C(F)(F)F.O=[N+]=O | O=[N+]1N=C=CC(C(F)(F)F)O1 | 2.63 | 2.46